Lowest calculated barriers found (gas phase, electronic energies; products apart, ions in contact; ±0.03 eV)

reaction, barrier, reaction energy (eV)
CC(CN)OS(C)(=O)=O -> CC1C[NH2+]1.CS(=O)(=O)[O-] | 1.66 | 0.51
CC(CN)OS(C)(=O)=O -> C=CCN.CS(=O)(=O)O | 1.76 | 0.92
CC(CN)OS(C)(=O)=O -> C/C=C\N.CS(=O)(=O)O | 1.85 | 0.64
CC(CN)OS(C)(=O)=O -> CC1CNS(C)(=O)(O)O1 | 2.33 | 1.64
CC(CN)OS(C)(=O)=O -> C=S(=O)(O)OC(C)CN | 3.06 | 1.89
CC(CN)OS(C)(=O)=O -> CC(=O)CN.CS(=O)O | 3.70 | 0.88